Calculated reactions (electronic energies, gas phase; relative to separate molecules; closed-shell steps only; from a machine-learned potential, ±0.9 kcal/mol)

From C=C(C)OCS.CC(F)(S)ON

| product | barrier (kcal/mol) | kind |
|---|---|---|
| C[C@H](CS[C@](C)(F)ON)OCS | 63.3 | addition |

From C=CC#CC1=COO1.NC1(Cl)N=C1O

| product | barrier (kcal/mol) | kind |
|---|---|---|
| N[C@]1(Cl)N2CC=C=C(C3=COO3)[C@]21O | 24.3 | [4+2] cycloaddition |